Calculated reactions, lowest barriers found (gas phase, no zero-point energy; products apart; closed-shell steps only)

product, barrier, reaction energy (kcal/mol)

CC(=O)CC[SiH2]Br
CC1(Br)CC[SiH2]O1	26.5 ± 0.5	+1.1 ± 0.5
C[C@@H]1CC[Si@@H](Br)O1	39.6 ± 0.5	-31.8 ± 0.5
C=C(O)CC[SiH2]Br	71.2 ± 0.5	+13.5 ± 0.5  ([1,3] hydrogen shift)
C/C(O)=C/C[SiH2]Br	75.2 ± 0.5	+11.4 ± 0.5  ([1,3] hydrogen shift)

* * *

CC(=O)OC[SiH2]c1ccccc1
C[C@@]12OC[SiH2]C3=C[C@@H]1C=C[C@H]3O2	72.7 ± 0.9	+61.2 ± 0.9
C=C(O)OC[SiH2]c1ccccc1	74.6 ± 0.8	+26.2 ± 0.8  ([1,3] hydrogen shift)
CC(=O)OC1[SiH2]C12C=CCC=C2	89.4 ± 0.8	+51.0 ± 0.9

* * *

CS(=O)C[SiH2]c1ccncc1
C[S+](O)[CH-][SiH2]c1ccncc1	47.2 ± 0.8	+21.5 ± 0.8  ([1,3] hydrogen shift)
[CH2-][S+](O)C[SiH2]c1ccncc1	51.1 ± 0.8	+29.2 ± 0.8  ([1,3] hydrogen shift)
[CH2-][SiH](c1ccncc1)[S+](C)O	64.6 ± 0.8	+33.5 ± 0.8
[CH2-][S+]1C[SiH2]C2=CC=NC(C2)O1	99.5 ± 0.8	+59.6 ± 0.8

* * *

Nc1ccc(C[SiH3])cc1
[NH2+]=C1C=CC(C[SiH2-])C=C1	75.2 ± 2.1	+70.4 ± 2.2  ([1,3] hydrogen shift)
N=C1C=CC(C[SiH3])=CC1	81.2 ± 0.6	+27.0 ± 0.6  (hydrogen shift)
C=C1C=CC(N)([SiH3])C=C1	82.6 ± 0.7	+33.6 ± 0.7  ([1,5] shift of a group)
[SiH3]CC1=C[C@@H]2N[C@@H]2C=C1	88.0 ± 2.2	+43.6 ± 0.6
NC1=C=CC(C[SiH3])=CC1	104.0 ± 0.6	+70.4 ± 0.7

* * *

C=CCC[SiH2]CF
C=CCC[SiH](C)F	52.7 ± 0.5	-63.5 ± 0.5
C=CCCC[SiH2]F	57.3 ± 0.5	-51.2 ± 0.5
C=CC.C=[SiH]CF	64.3 ± 0.5	+42.0 ± 0.5  (loss of propene)
C[C@@H]1CC[Si@@H]1CF	66.8 ± 0.5	-6.6 ± 0.5
C=CCC[SiH]=C.F	74.4 ± 0.5	+24.4 ± 0.5  (loss of hydrogen fluoride)
FC[SiH2]CC1CC1	75.6 ± 2.1	+5.3 ± 0.5
FC1CC[SiH2]CC1	75.8 ± 0.5	-29.8 ± 0.5
CC/C=C\[SiH2]CF	83.6 ± 0.5	-2.1 ± 0.5
FC[SiH]1CCCC1	94.2 ± 0.5	-23.7 ± 0.5

* * *

CC(=O)CC[SiH2]c1ccc(C)cc1
Cc1ccc([Si@@H]2CC[C@H](C)O2)cc1	42.3 ± 0.9	-33.5 ± 0.9

* * *

C[SiH2]c1ccncc1
C[SiH2]C1C=C=CC=N1	90.5 ± 0.6	+71.8 ± 0.6  ([1,5] shift of a group)
C[Si@@H]1C2=CCN=C[C@@H]21	100.2 ± 0.6	+51.1 ± 0.6

* * *

BrC[SiH2]Br
C[SiH](Br)Br	58.2 ± 0.3	-39.0 ± 0.3
Br/C=[SiH]\Br.[H][H]	86.9 ± 0.3	+61.0 ± 0.3  (loss of hydrogen)
[SiH3]C(Br)Br	91.1 ± 0.3	+39.8 ± 0.3
Br/C=[SiH]/Br.[H][H]	96.0 ± 0.3	+61.0 ± 0.3  (loss of hydrogen)

* * *

CN(C)C[SiH2]C(=O)O
CN(C)C[SiH2]O.[C-]#[O+]	33.0 ± 0.6	-16.2 ± 0.6  (loss of carbon monoxide)
CN(C)C[SiH]1OC1=O.[H][H]	64.8 ± 0.6	+29.7 ± 0.6  (loss of hydrogen)
CN(C)C[SiH]=C(O)O	66.3 ± 0.6	+44.2 ± 0.6  ([1,3] hydrogen shift)
CN(C)C[SiH]=C=O.O	71.6 ± 0.6	+40.3 ± 0.6  (loss of water)

* * *

FC(F)(F)O[SiH2]CBr
F[SiH2]CBr.O=C(F)F	35.0 ± 0.6	-0.5 ± 0.6
C[SiH](Br)OC(F)(F)F	57.9 ± 0.6	-40.2 ± 0.6

* * *

C#CC[SiH2]C
C=C=C[SiH2]C	49.0 ± 0.4	-2.8 ± 0.3  ([1,3] shift of a group)
C=C=C.C=[SiH2]	60.2 ± 0.4	+54.1 ± 0.3

* * *

FC(F)(F)C[SiH3]
C=C(F)F.F[SiH3]	45.5 ± 0.4	+0.1 ± 0.4
F.FC(F)=C[SiH3]	70.1 ± 0.4	+29.1 ± 0.4  (loss of hydrogen fluoride)
F.FC1(F)C[SiH2]1	84.1 ± 0.5	+46.9 ± 0.4  (loss of hydrogen fluoride)
FCC(F)(F)[SiH3]	102.8 ± 0.4	+24.1 ± 0.4